[R]NC(=S)N[Si](C)(C)C ([1,3] hydrogen shift): computed barriers against R (gas phase, no zero-point energy; closed-shell steps only; lowest routes found; machine-learned potential, ±0.8 kcal/mol)

R = cyclopropyl: C[Si](C)(C)NC(=S)NC1CC1 → C[Si](C)(C)/N=C(/S)NC1CC1

| R | barrier (kcal/mol) | reaction energy (kcal/mol) |
|---|---|---|
| H | 39.1 | +16.2 |
| fluoromethyl | 39.4 | +17.1 |
| cyclopropyl | 40.8 | +18.4 |
| trifluoromethyl | 42.1 | +18.3 |
| phenoxy | 45.7 | +18.8 |